Calculated relative energies of isomers, kcal/mol (gas phase, electronic energies; best shapes found; ±0.5 kcal/mol)

N=c1nc(N)[pH]o1  0
N#C/N=C(/N)PO  6
N#CNC(=N)PO  16
N=C=N/C(N)=P/O  20
NC1N=C2N=P21O  38

C#CC(=S)C1N=CCS1  0
S=CC#CC1N=CCS1  2
C1#S2=C1[C@H]2[C@@H]1CSC=N1  51
C1=NC([C-]2C3=C[S+]32)SC1  64